[R]C1CO1 with hydrogen sulfide: computed barriers against R (electronic energies, gas phase; relative to separate molecules; lowest routes found; from a machine-learned potential)

R = hydroxymethyl: OCC1CO1.S → OCC(S)CO

| R | barrier (kcal/mol) | reaction energy (kcal/mol) |
|---|---|---|
| propynyl | 40.3 ± 2.1 | -34.1 ± 0.5 |
| H | 47.5 ± 0.4 | -35.3 ± 0.3 |
| hydroxymethyl | 43.7 ± 0.5 | -33.5 ± 0.4 |
| cyclobutyl | 42.1 ± 0.6 | -32.5 ± 0.6 |
| methyl | 44.0 ± 0.4 | -32.9 ± 0.3 |
| 4-pyridyl | 42.9 ± 2.1 | -30.8 ± 0.7 |